Calculated relative energies of isomers, kcal/mol (gas phase, electronic energies; best shapes found; machine-learned potential, ±0.6 kcal/mol)

NOC(=O)/N=C(/Cl)Br  0.0
NOC(Cl)(Br)N=C=O  1.6
[O-]C1=NC(Cl)(Br)[NH2+]O1  12.4

C[C@H]1C(=O)S[C@]2(C)C[C@H]12  0.0
C[C@H]1[C@@H]2OC(=S)[C@H](C)[C@H]12  17.5
CC1=C(S)O[C@]2(C)C[C@H]12  25.7
CC1=C[C@@H]1[C@@H](C)C(=O)S  42.9
C=C1[C@H]2[C@@H](C)[C@](O)(S)[C@@H]12  54.0

Clc1ccco1  0.0
C=C=CC(=O)Cl  15.9
C#CCC(=O)Cl  20.2
C#C/C=C(/O)Cl  34.0
O=C(Cl)C1C=C1  34.4
ClC1C=C=CO1  72.5

CC1C(F)=CSN=C1N  0.0
CC1C(=N)NSC=C1F  10.6
C[C@@H]1C(=N)N=S=C[C@H]1F  22.3
CC1=C(F)[CH-][S+]=NC1N  26.1

C=C(CC)C(C)CC#N  0.0
CC(CC#N)C1CCC1  3.7
CC(C=C=N)C1CCC1  31.5
CC1C[C]NC12CCC2  41.7
[C]1CC(C2CCC2)CN1  45.2

CC1=CC(O)C(C)(C)S1  0.0
C/C=C1/SC(C)(C)C1O  16.1
CC#CC(O)C(C)(C)S  32.5
C/C=C1/OC1C(C)(C)S  39.6